Easiest reactions found, calculated (gas phase, electronic energies; relative to separate molecules; ±0.8 kcal/mol)

reaction, reaction energy, barrier (kcal/mol)
C=C/C=C\OC.N#C/C=C\N >> CO[C@H]1C=CC[C@@H](N)[C@H]1C#N  -30  33
C#C/C=C/C#N.C=C/C=C/OC >> C#C[C@@H]1[C@H](OC)C=CC[C@H]1C#N  -36  21
C#C/C=C/C#N.C=C/C=C/OC >> CO/C=C/[C@H]1CC=C=C[C@H]1C#N  -12  23
C#C/C=C/C#N.C=C/C=C/OC >> C#C[C@H]1C=C=N[C@H](OC)[C@H]1C=C  23  38
C#C/C=C/C#N.C=C/C=C/OC >> C#C[C@H]1C=C=N[C@@H](/C=C/OC)C1  21  40
C#C/C=C/C#N.C=C/C=C/OC >> C#C[C@H]1C=C=NC[C@@H]1/C=C/OC  23  49
C#C/C=C/C#N.C=C/C=C/OC >> C#CC=C=C=NCC/C=C/OC  23  59